Calculated reactions, lowest barriers found (gas phase, electronic energies; reactants and products apart)

{"reactant": "C=NB(C)CC.CNC(=O)F", "reactions_kcal_mol": [{"product": "C=[NH+][B-](C)(F)CC.CN=C=O", "barrier": 14.2, "reaction_energy": -11.4, "error": 0.8}, {"product": "C=NB(C)NC.CCC(=O)F", "barrier": 46.9, "reaction_energy": -14.9, "error": 0.8}, {"product": "C.C=NB(CC)CNC(=O)F", "barrier": 57.3, "reaction_energy": -1.9, "error": 0.8}, {"product": "CC[B-]1(C)N=CC(NC)=[O+]1.F", "barrier": 70.4, "reaction_energy": -7.7, "error": 0.8}, {"product": "C=NB(C)[C@@H](C)[C@@](O)(F)NC", "barrier": 72.1, "reaction_energy": 4.3, "error": 0.8, "type": "addition"}]}

* * *

{"reactant": "C/C(=C/N)N(S)C=O", "reactions_kcal_mol": [{"product": "CC(C=N)/[N+]([S-])=C\\O", "barrier": 40.4, "reaction_energy": 18.1, "error": 0.6}, {"product": "C/C(C=N)=N/C=O.S", "barrier": 45.4, "reaction_energy": 13.2, "error": 2.1, "type": "loss of hydrogen sulfide"}]}